Calculated relative energies of isomers, kcal/mol (electronic energies, gas phase; best shapes found; from a machine-learned potential)

| isomer | energy |
|---|---|
| CC(=O)C(C)(C)N(C)C | 0 |
| C=C(O)C(C)(C)N(C)C | 8 ± 1 |
| CN1CC(C)(O)C1(C)C | 9 ± 1 |

| isomer | energy |
|---|---|
| C=C/C=P/O | 0 |
| CC1=CP1O | 8 ± 1 |
| C=C=CPO | 18 ± 1 |
| O[PH]12C=C1C2 | 54 ± 1 |

| isomer | energy |
|---|---|
| N#CP1=[O+]CC=CC=1[S-] | 0 |
| N#CP1OCC=C1C=S | 2 ± 1 |
| N#CP1OCCC1=C=S | 4 ± 1 |
| N#CP1OCC=C=C1S | 35 ± 1 |
| N=C1C2=CC[O+]=P1=C2[S-] | 59 ± 1 |
| N=C=POCC=C=C=S | 65 ± 1 |

| isomer | energy |
|---|---|
| C=C(C)C(CNC)OC | 0 |
| COC1CN(C)C1(C)C | 3 ± 1 |
| CO[C-]1C[NH+](C)C1(C)C | 68 ± 1 |

| isomer | energy |
|---|---|
| C/C=C/C(N)=N\B(C)Cl | 0 |
| CB1NC(N)=C(Cl)C1C | 15 ± 1 |
| CBNC(=N)/C(Cl)=C/C | 32 ± 1 |
| CB/N=C(N)\C(Cl)=C\C | 37 ± 1 |
| B=N/C(N)=C(/Cl)C(C)C | 46 ± 1 |
| C=[BH-]NC(=[NH2+])/C(Cl)=C/C | 63 ± 1 |

| isomer | energy |
|---|---|
| CS/C=N/CCC(=O)C(=N)Br | 0 |
| CS/C=N\CCC(=O)C(=N)Br | 0 |
| CSCN1CCC(=O)C(Br)=N1 | 5 ± 1 |
| CSC[NH+]1CC=C([O-])C(Br)=N1 | 50 ± 1 |
| CSC[N+]1=NC(Br)C([O-])=CC1 | 54 ± 2 |